Calculated reactions (electronic energies, gas phase; relative to separate molecules; closed-shell steps only; from a machine-learned potential)

**CC1([n+]2[c-]c(N)sn2)CO1**

| product | barrier (kcal/mol) | kind |
|---|---|---|
| CC(=O)Cc1nnsc1N | 36.2 ± 0.7 |  |
| CC(C=O)[n+]1[c-]c(N)sn1 | 52.8 ± 2.1 |  |
| CC1(c2nnsc2N)CO1 | 56.1 ± 0.7 | [1,2] shift of a group |
| CC1(N2N=C=C(N)S2)CO1 | 62.2 ± 0.7 | [1,2] shift of a group |
| C=C(CO)[n+]1[c-]c(N)sn1 | 64.2 ± 0.7 |  |

* * *

**C=CP.N/C=C(\F)CN**

| product | barrier (kcal/mol) | kind |
|---|---|---|
| NC[C@H](F)[C@@H](N)CC=P | 27.3 ± 0.6 | addition |
| N=CC(F)(CN)CCP | 30.4 ± 0.7 | addition |
| C[C@H](P)[C@@H](N)/C(F)=C/N | 35.1 ± 0.6 | addition |
| C[C@H](P)[C@@](F)(C=N)CN | 35.4 ± 0.6 | addition |
| N/C=C(\F)C(N)CCP | 36.1 ± 0.6 | addition |
| C[C@H](P)[C@@H](N)/C(F)=C\N | 36.3 ± 0.7 | addition |
| N/C=C(\F)CNCCP | 46.9 ± 0.6 | addition |

* * *

**C/C=C\Cl.N#COC1CS1**

| product | barrier (kcal/mol) | kind |
|---|---|---|
| C=C[C@H](Cl)C(=N)O[C@@H]1CS1 | 33.8 ± 0.7 | addition |
| C=C[C@H](Cl)/N=C/O[C@@H]1CS1 | 42.0 ± 0.7 | addition |

* * *

**CCC(=N)SC(=O)C(C)(C)C**

| product | barrier (kcal/mol) | kind |
|---|---|---|
| CC(C)(C)C(O)=S.CCC#N | 21.2 ± 0.8 |  |
| CC(C)(C)C1(O)CCC(=N)S1 | 87.3 ± 0.8 |  |
| C/C=C1/NOC(C(C)(C)C)S1 | 93.7 ± 2.1 |  |
| CCSC(=O)C(C)(C)C.[C-]#[NH+] | 101.7 ± 0.8 |  |

* * *

**C/N=C\C(F)=C=S**

| product | barrier (kcal/mol) | kind |
|---|---|---|
| C=N/C=C(/F)[C]S | 38.7 ± 0.5 | [1,6] hydrogen shift |

* * *

**C1NCSNO1.CC12CN1C2=N**

| product | barrier (kcal/mol) | kind |
|---|---|---|
| CC1CN1C(=N)N1OCNCS1 | 40.8 ± 0.8 |  |

* * *

**CC(F)SC=O.CCCSC=N**

| product | barrier (kcal/mol) | kind |
|---|---|---|
| CC(F)S.CCCS/C=N\C=O | 30.0 ± 0.8 |  |
| C=O.CCCS/C=N/SC(C)F | 87.9 ± 2.2 |  |

* * *

**C#CC(N)N(C)N(C)C**

| product | barrier (kcal/mol) | kind |
|---|---|---|
| C#CC=N.CNN(C)C | 58.2 ± 0.7 |  |
| C=C1NC1N(C)N(C)C | 93.9 ± 0.7 |  |

* * *

**CCC(O)(SC)C(C)C**

| product | barrier (kcal/mol) | kind |
|---|---|---|
| CCC(=O)C(C)C.CS | 46.6 ± 0.6 | loss of methanethiol |
| CCC(O)=C(C)C.CS | 64.3 ± 0.6 | loss of methanethiol |
| CCC.CCC(=O)SC | 84.0 ± 0.6 |  |
| CC.CSC(=O)C(C)C | 90.8 ± 0.6 | loss of ethane |

* * *

**CC1=NC(F)(C(C)C)C1**

| product | barrier (kcal/mol) | kind |
|---|---|---|
| C=C(C)/N=C(/F)C(C)C | 33.6 ± 0.6 | ring opening |
| CC1=NC(=C(C)C)C1.F | 63.5 ± 0.6 | loss of hydrogen fluoride |
| C=CC.CC1CC(F)=N1 | 66.0 ± 0.7 | loss of propene |
| CC1=NC(C(C)C)=C1.F | 68.8 ± 0.6 | loss of hydrogen fluoride |
| C=C(F)C(C)C.CC#N | 72.6 ± 0.6 | retro-[2+2] cycloaddition |
| C=C1CC(F)(C(C)C)N1 | 76.2 ± 0.6 | [1,3] hydrogen shift |

* * *

**C[C@H](F)[C@@H](N)[SiH](O)O**

| product | barrier (kcal/mol) | kind |
|---|---|---|
| C/C=C\N.O[SiH](O)F | 28.9 ± 0.6 |  |
| C=CC(N)[SiH](O)O.F | 53.8 ± 0.6 | loss of hydrogen fluoride |
| C/C=C(/N)[SiH](O)O.F | 58.6 ± 0.6 | loss of hydrogen fluoride |
| CC(F)C[Si](N)(O)O | 69.1 ± 0.6 |  |
| C[C-](F)C([NH3+])[SiH](O)O | 70.2 ± 0.6 | [1,3] hydrogen shift |

* * *

**CC(=O)SCCl.O=C1COO1**

| product | barrier (kcal/mol) | kind |
|---|---|---|
| C=C(OC1(O)COO1)SCCl | 45.4 ± 0.8 | addition |
| CC(O)(OC1=COO1)SCCl | 51.4 ± 0.8 | addition |
| CC(=O)SC(Cl)C(=O)COO | 69.4 ± 0.8 |  |